Lowest calculated barriers found (gas phase, electronic energies; products apart)

reaction, barrier, reaction energy (kcal/mol)
CN=C=C=C(O)OC -> CNC#CC(=O)OC | 33.1 ± 0.6 | -15.9 ± 0.6
CN=C=C=C(O)OC -> C/N=C\C#CO.C=O | 56.8 ± 0.6 | 28.2 ± 0.6
CN=C=C=C(O)OC -> C=N[C]/C=C(\O)OC | 62.1 ± 0.6 | 3.8 ± 0.6
CN=C=C=C(O)OC -> CO/C(O)=C/C1=NC1 | 91.3 ± 0.6 | -8.7 ± 0.6
C=C(S)C1(S)NO1 -> C=C(S)C(=O)NS | 32.8 ± 2.1 | -55.2 ± 0.5
C=C(S)C1(S)NO1 -> C=C(S)C(=S)NO | 35.3 ± 0.5 | -25.0 ± 0.5
C=C(S)C1(S)NO1 -> C[C@]1(S)S[C@]12NO2 | 39.8 ± 0.5 | 3.7 ± 0.5
N#COC1=CC(F)C1=O -> N#COC(=C=O)/C=C/F | 29.8 ± 0.7 | 9.5 ± 0.6
N#COC1=CC(F)C1=O -> O=C1C=C(F)C1=O.[C-]#[NH+] | 70.8 ± 0.7 | 10.3 ± 0.6
N#COC1=CC(F)C1=O -> N#CC(=O)/C=C\F.[C-]#[O+] | 79.2 ± 0.7 | -26.4 ± 0.6
N#COC1=CC(F)C1=O -> N#COC1=CC(F)=C1O | 99.8 ± 0.6 | 52.6 ± 0.6